Lowest calculated barriers found (electronic energies, gas phase; products apart; closed-shell steps only)

reactant: NSN(S)OC1=CCC1
product: NSN(S)C1CCC1=O
reaction energy: -227 ± 3 kJ/mol
barrier: 48 ± 3 kJ/mol

reactant: NSN(S)OC1=CCC1
product: C=CC(=C)ON(S)SN
reaction energy: -36 ± 3 kJ/mol
barrier: 154 ± 3 kJ/mol


reactant: CC=C=C(C)SS
product: C/C=C\C(C)=S=S
reaction energy: -48 ± 2 kJ/mol
barrier: 90 ± 2 kJ/mol

reactant: CC=C=C(C)SS
product: C/C=C/C(C)=S=S
reaction energy: -65 ± 2 kJ/mol
barrier: 90 ± 2 kJ/mol

reactant: CC=C=C(C)SS
product: CCC1=C(C)S1=S
reaction energy: +49 ± 2 kJ/mol
barrier: 119 ± 2 kJ/mol

reactant: CC=C=C(C)SS
product: CC#CC(C)=S.S
reaction energy: +81 ± 2 kJ/mol
barrier: 226 ± 2 kJ/mol

reactant: CC=C=C(C)SS
product: C/C=C(\S)C(C)=S
reaction energy: -65 ± 2 kJ/mol
barrier: 233 ± 9 kJ/mol


reactant: C[C@@H]1CP2CO[C@H](N2)O1
product: CC(O)CP1COC=N1
reaction energy: +16 ± 3 kJ/mol
barrier: 215 ± 3 kJ/mol

reactant: C[C@@H]1CP2CO[C@H](N2)O1
product: CO[C@@H]1N=PC[C@@H](C)O1
reaction energy: +90 ± 3 kJ/mol
barrier: 382 ± 3 kJ/mol

reactant: C[C@@H]1CP2CO[C@H](N2)O1
product: CC(C)OC1N=PCO1
reaction energy: +89 ± 3 kJ/mol
barrier: 384 ± 3 kJ/mol


reactant: CC/C(C)=C(/F)C(N)C(C)C
product: C/C=C(C)/C(F)=C\C(C)C.N
reaction energy: +61 ± 3 kJ/mol
barrier: 276 ± 3 kJ/mol

reactant: CC/C(C)=C(/F)C(N)C(C)C
product: CC/C(C)=C(/F)C=C(C)C.N
reaction energy: +49 ± 3 kJ/mol
barrier: 321 ± 3 kJ/mol

reactant: CC/C(C)=C(/F)C(N)C(C)C
product: CC(C)C=N.CC/C(C)=C/F
reaction energy: +88 ± 3 kJ/mol
barrier: 363 ± 3 kJ/mol

reactant: CC/C(C)=C(/F)C(N)C(C)C
product: CC(C)=CN.CC/C(C)=C/F
reaction energy: +92 ± 3 kJ/mol
barrier: 405 ± 3 kJ/mol


reactant: C[C@@H](F)[C@H]1ONN1C
product: CC(F)C=O.CN=N
reaction energy: -126 ± 2 kJ/mol
barrier: 114 ± 9 kJ/mol

reactant: C[C@@H](F)[C@H]1ONN1C
product: CNNO/C=C(\C)F
reaction energy: -2 ± 2 kJ/mol
barrier: 327 ± 2 kJ/mol


reactant: CN1CC(CO)C=C(Br)O1
product: C=NC.O=C(Br)/C=C/CO
reaction energy: -62 ± 3 kJ/mol
barrier: 96 ± 3 kJ/mol

reactant: CN1CC(CO)C=C(Br)O1
product: C=NCC(CO)CC(=O)Br
reaction energy: -168 ± 3 kJ/mol
barrier: 108 ± 3 kJ/mol

reactant: CN1CC(CO)C=C(Br)O1
product: CN1C[C@@H](CO)[C@H]1C(=O)Br
reaction energy: -118 ± 3 kJ/mol
barrier: 125 ± 9 kJ/mol

reactant: CN1CC(CO)C=C(Br)O1
product: C=O.CN1CC=CC(Br)O1
reaction energy: +80 ± 3 kJ/mol
barrier: 242 ± 3 kJ/mol

reactant: CN1CC(CO)C=C(Br)O1
product: CN[C@@H]1OC(Br)=C[C@H]1CO
reaction energy: -133 ± 3 kJ/mol
barrier: 249 ± 3 kJ/mol


reactant: C=C=C(CN=S)N=N
product: CC#CCN=S.N#N
reaction energy: -220 ± 9 kJ/mol
barrier: 56 ± 9 kJ/mol

reactant: C=C=C(CN=S)N=N
product: C=NSCC#CN=N
reaction energy: -24 ± 9 kJ/mol
barrier: 109 ± 9 kJ/mol

reactant: C=C=C(CN=S)N=N
product: C=C1C(=[N+]=N)CN1[S-]
reaction energy: +2 ± 9 kJ/mol
barrier: 137 ± 9 kJ/mol

reactant: C=C=C(CN=S)N=N
product: C=C1NN=C1CN=S
reaction energy: -32 ± 9 kJ/mol
barrier: 159 ± 9 kJ/mol

reactant: C=C=C(CN=S)N=N
product: C=C=C(/C=[NH+]\[S-])N=N
reaction energy: -63 ± 9 kJ/mol
barrier: 210 ± 9 kJ/mol

reactant: C=C=C(CN=S)N=N
product: C=C=C(/C=N/S)N=N
reaction energy: -75 ± 9 kJ/mol
barrier: 226 ± 9 kJ/mol

reactant: C=C=C(CN=S)N=N
product: C=CC1=NNSN=C1
reaction energy: -199 ± 9 kJ/mol
barrier: 268 ± 9 kJ/mol

reactant: C=C=C(CN=S)N=N
product: C=C=CCN=S.N#N
reaction energy: -221 ± 9 kJ/mol
barrier: 322 ± 9 kJ/mol


reactant: S=C=C1CC12NO2
product: O=C1CC(=C=S)N1
reaction energy: -338 ± 2 kJ/mol
barrier: 91 ± 9 kJ/mol

reactant: S=C=C1CC12NO2
product: C=C=C=S.N=C=O
reaction energy: -279 ± 2 kJ/mol
barrier: 107 ± 9 kJ/mol

reactant: S=C=C1CC12NO2
product: [O-]NC1=C(C#[S+])C1
reaction energy: -11 ± 2 kJ/mol
barrier: 170 ± 9 kJ/mol